Loss of acetone, calculated (gas phase, no zero-point energy; products apart; machine-learned potential, ±0.02 eV)

(reaction energy, barrier; eV)
- C=C(C)OC(C)[SiH3] → C=C[SiH3].CC(C)=O: +0.07, 1.85
- C=CC(CC)SC(C)(C)O → C=CC(S)CC.CC(C)=O: +0.42, 2.01
- CC(C)(O)SCF → CC(C)=O.FCS: +0.50, 2.07
- CC(C)(O)N1CO1 → C1NO1.CC(C)=O: +0.69, 2.08
- C=C(C)OC(C)[SiH3] → CC(C)=O.CC=[SiH2]: +0.85, 2.35